Isomers by computed energy, kcal/mol (gas phase, electronic energies; best shapes found; ±0.6 kcal/mol)

OC1(CBr)CCNCO1  0.0
CCNCOC(=O)CBr  1.6
OCC1(Br)CCNCO1  2.9
C=NCCC(O)(O)CBr  7.5
O=C(CBr)CCNCO  10.0
OCNC/C=C(/O)CBr  20.0

C#CCP(=O)(OC)OC  0.0
COP1(OC)=CC=CO1  18.4
COP(=O)(OC)C1C=C1  19.7
C#CC=P(O)(OC)OC  31.8
C#CCP1(O)(OC)CO1  47.8

CB1CC(C)(C)O1  0.0
C=C(C)OB(C)C  2.7
CB(C)CC(C)=O  20.8
CB(C)/C=C(/C)O  24.1
C=C(O)CB(C)C  32.5

C=C1SC=C1CN  0.0
C=C=C(C=S)CN  7.3
C#C/C(=C\S)CN  8.6